Loss of ketene: 5 computed examples (electronic energies, gas phase; products apart; closed-shell steps only; ±0.5 kcal/mol)

barrier, reaction energy in kcal/mol
C#COC(C#CCO)CF>>C=C=O.OCC#C/C=C\F  31  -24
CC(=O)O/C=C\S>>C=C=O.O/C=C\S  72  34
C=C(O)OC(O)O>>C=C=O.OC(O)O  45  11
CC(=O)O/C=C\S>>C=C=O.O=CCS  65  31
CC(=O)N/C=C\S>>C=C=O.N=CCS  83  41